Lowest calculated barriers found (gas phase, no zero-point energy; products apart; closed-shell steps only)

product, reaction energy, barrier (kcal/mol)

Reactions of N/C=C/C(C=O)C(=O)O
N/C=C/C=C/O.O=C=O	-2.4 ± 0.6	26.8 ± 0.6
N[C@@H]1C[C@H](C=O)C(=O)O1	-12.9 ± 0.6	39.5 ± 0.6
NC/C=C\C=O.O=C=O	-2.6 ± 0.6	50.1 ± 0.6
N=CCC(C=O)C(=O)O	-2.6 ± 0.6	62.8 ± 0.6
N/C=C/C(=C\O)C(=O)O	-2.2 ± 0.6	63.6 ± 0.7
Reactions of C[Si](C)(C)/C=C/[C@@H](C=O)[C@@H]1CO1
CC(=O)C(C=O)/C=C/[Si](C)(C)C	-27.6 ± 0.8	62.4 ± 2.2
C[Si](C)(C)/C=C/C(=C\O)C1CO1	1.3 ± 0.8	69.1 ± 0.8
C[Si](C)(C)/C=C/C(=C/O)C1CO1	-2.5 ± 0.8	70.0 ± 0.8
C=C[C@@H](C=O)[C@@H]1CO1.C=[Si](C)C	54.7 ± 0.8	91.1 ± 0.9
Reactions of NC(=O)/C=C/C(C=O)C=O
NC(=O)C/C=C\C=O.[C-]#[O+]	-6.4 ± 0.7	39.0 ± 0.7
N=C(O)/C=C/C(C=O)C=O	12.5 ± 0.7	47.8 ± 0.7
C=CC(C=O)C=O.N=C=O	17.4 ± 0.7	80.1 ± 0.7